Computed reactions, easiest found (gas phase, no zero-point energy; reactants and products apart; closed-shell steps only)

reaction, reaction energy, barrier (kJ/mol)
C=CCOC(=O)C[SiH3] >> CC1CO/C(=C/[SiH3])O1  32 ± 2  248 ± 3
C=CCOC(=O)C[SiH3] >> O=C(C[SiH3])OC1CC1  28 ± 2  264 ± 2
C=CCOC(=O)C[SiH3] >> C/C=C\OC(=O)C[SiH3]  -14 ± 2  270 ± 2
C=CCOC(=O)C[SiH3] >> C=C=C.O=C(O)C[SiH3]  103 ± 2  271 ± 2
C=CCOC(=O)C[SiH3] >> [SiH3]C=C1OCCCO1  61 ± 2  306 ± 2
C=CCOC(=O)C[SiH3] >> OC1(C[SiH3])CC=CO1  16 ± 2  314 ± 2
C=CC(N)COC(=O)S >> C=CC(N)COC(O)=S  35 ± 3  149 ± 3
C=CC(N)COC(=O)S >> C=CC(N)CO.O=C=S  -2 ± 3  174 ± 3
C=CC(N)COC(=O)S >> NC1CCOC(=S)OC1  31 ± 3  237 ± 3
C=CC(N)COC(=O)S >> NC1CCSC(=O)OC1  -42 ± 3  288 ± 3
CC(C)=CNN.N#CC(=S)CN >> CC(C)(/C=N/N)SC(C#N)CN  -147 ± 4  32 ± 4
CC(C)=CNN.N#CC(=S)CN >> CC(C)(/C=N/N)/N=C/C(=S)CN  -72 ± 4  132 ± 4
C=CCC(=C)/C=C/C1CO1 >> C=CCC(=C)C=C=CCO  6 ± 2  305 ± 2
C=CCC(=C)/C=C/C1CO1 >> C=C1C=CC[C@@H]([C@@H]2CO2)C1  -96 ± 2  307 ± 2
C=CCC(=C)/C=C/C1CO1 >> C(=CC1CO1)=C1CCCC1  -10 ± 2  339 ± 9
C=CSC(=O)Cl.[S-]C1=P23CN2[S+]13 >> O=C(Cl)SC1CP2CN12.S=C=S  -118 ± 4  111 ± 4
CNOC#CO.NCNCCO >> CNO/C=C(\O)OCCNCN  -229 ± 4  147 ± 4
CNOC#CO.NCNCCO >> CNOC([C]O)(CO)CNCN  -83 ± 4  304 ± 4